Calculated barriers (gas phase, no zero-point energy)

reaction, barrier (kcal/mol)
O[C@H]1P[C@@]1(O)F>>O=C(F)C(O)P  31.5 ± 0.4
O[C@H]1P[C@@]1(O)F>>F.O=CC(O)=P  33.0 ± 0.5
O[C@H]1P[C@@]1(O)F>>OC=[PH]=C(O)F  41.7 ± 0.4
O[C@H]1P[C@@]1(O)F>>O=CC(O)(F)P  42.8 ± 2.0
O[C@H]1P[C@@]1(O)F>>F.O=C1PC1O  54.9 ± 0.4